Computed reactant, transition state and product (gas phase, no zero-point energy; ±3 kJ/mol)

CC(C)(F)O/N=C(\N)NS → CC(C)(F)ON/C(N)=N/S ([1,3] hydrogen shift)

20
reactant, positions in Å
C 2.38 0.82 -1.23
C 1.61 0.20 -0.08
C 2.15 -1.14 0.36
F 1.70 1.06 1.00
O 0.28 0.16 -0.50
N -0.53 -0.52 0.45
C -1.75 -0.17 0.25
N -2.20 0.70 -0.70
N -2.71 -0.85 1.00
S -4.08 -0.03 1.58
H 1.93 1.77 -1.48
H 3.41 0.98 -0.93
H 2.35 0.16 -2.09
H 3.20 -1.04 0.61
H 1.60 -1.50 1.23
H 2.04 -1.86 -0.45
H -3.09 1.14 -0.49
H -1.48 1.31 -1.05
H -2.27 -1.45 1.69
H -4.99 -0.67 0.84

20
transition state, 169 kJ/mol above the reactant
C 2.16 0.30 -1.72
C 1.36 0.04 -0.47
C 2.04 -0.86 0.54
F 1.16 1.28 0.17
O 0.12 -0.42 -0.89
N -0.71 -0.79 0.21
C -1.75 0.03 0.41
N -1.79 1.35 0.28
N -2.72 -0.83 0.76
S -3.85 -0.36 1.96
H 1.60 0.95 -2.38
H 3.10 0.77 -1.45
H 2.36 -0.64 -2.23
H 3.01 -0.44 0.79
H 1.43 -0.95 1.43
H 2.18 -1.85 0.10
H -2.62 1.83 0.57
H -0.92 1.84 0.21
H -1.69 -1.65 0.47
H -4.95 -0.54 1.22

20
product, 8 kJ/mol relative to the reactant
C 1.93 0.44 -1.78
C 1.33 0.08 -0.45
C 2.14 -0.90 0.36
F 1.25 1.26 0.31
O 0.03 -0.33 -0.72
N -0.63 -0.85 0.44
C -1.81 -0.11 0.70
N -1.62 1.21 0.95
N -2.89 -0.79 0.78
S -4.23 0.08 1.39
H 1.28 1.14 -2.30
H 2.91 0.89 -1.63
H 2.04 -0.46 -2.39
H 3.15 -0.51 0.49
H 1.69 -1.04 1.34
H 2.19 -1.86 -0.16
H -2.42 1.81 0.82
H -0.73 1.60 0.70
H -0.93 -1.78 0.19
H -5.13 -0.82 0.99

Changing bonds at start, saddle and product (Å; atoms numbered as listed): N9-H19 1.01, 1.35, 2.28; N6-H19 2.33, 1.33, 1.01


C=C1C(=O)CP1N → C=C(O)C(=C)P=N

13
reactant, positions in Å
C -1.40 -0.16 1.62
C -0.35 -0.27 0.81
C 1.01 0.34 0.96
O 1.51 0.93 1.88
C 1.58 -0.04 -0.41
P 0.04 -1.05 -0.80
N -0.91 -0.16 -1.87
H -1.32 0.41 2.54
H -2.35 -0.62 1.39
H 2.52 -0.58 -0.37
H 1.70 0.84 -1.05
H -0.90 0.85 -1.84
H -0.98 -0.52 -2.80

13
transition state, 157 kJ/mol above the reactant
C -1.10 -0.90 1.66
C -0.48 -0.42 0.59
C 0.66 0.50 0.35
O 0.35 1.72 0.02
C 1.81 -0.14 -0.05
P -0.55 -0.80 -1.19
N -1.01 0.66 -1.69
H -0.81 -0.58 2.65
H -1.90 -1.62 1.57
H 2.00 -1.15 0.28
H 2.59 0.41 -0.54
H -0.45 1.49 -0.87
H -0.94 0.80 -2.69

13
product, 56 kJ/mol relative to the reactant
C -0.61 -1.39 1.10
C -0.36 -0.50 0.12
C 0.65 0.58 0.26
O 0.40 1.76 -0.35
C 1.78 0.41 0.97
P -1.40 -0.78 -1.32
N -1.26 0.56 -2.14
H -0.13 -1.33 2.07
H -1.31 -2.20 0.94
H 1.98 -0.53 1.45
H 2.49 1.21 1.05
H -0.24 1.61 -1.07
H -1.82 0.56 -2.99

Changing bonds at start, saddle and product (Å; atoms numbered as listed): C5-P6 1.89, 2.70, 4.09; N7-H12 1.01, 1.30, 1.82; O4-H12 4.44, 1.22, 0.98


CCNC1(C)ON1CS → CCN/C(C)=[N+](\[O-])CS (ring opening)

21
reactant, positions in Å
C -1.30 -2.55 -0.50
C -0.68 -1.28 -1.05
N -0.06 -0.53 0.05
C 0.48 0.74 -0.28
C 1.24 0.79 -1.57
O -0.29 1.90 -0.00
N 0.99 1.59 0.75
C 0.66 1.27 2.12
S 0.56 2.75 3.13
H -1.76 -3.12 -1.30
H -0.55 -3.16 -0.01
H -2.08 -2.32 0.24
H 0.09 -1.53 -1.77
H -1.44 -0.69 -1.57
H -0.72 -0.44 0.80
H 1.97 -0.01 -1.62
H 1.75 1.75 -1.61
H 0.56 0.71 -2.42
H -0.26 0.70 2.24
H 1.49 0.68 2.52
H -0.53 3.24 2.51

21
transition state, 128 kJ/mol above the reactant
C -1.62 -2.35 -0.56
C -0.66 -1.33 -1.13
N -0.28 -0.38 -0.09
C 0.51 0.65 -0.26
C 1.34 0.76 -1.49
O -0.79 1.98 0.70
N 0.59 1.66 0.70
C 1.00 1.19 2.03
S 0.82 2.54 3.20
H -1.91 -3.06 -1.33
H -1.17 -2.90 0.26
H -2.53 -1.86 -0.19
H 0.24 -1.82 -1.51
H -1.13 -0.79 -1.96
H -0.94 -0.23 0.67
H 1.92 -0.15 -1.64
H 2.00 1.62 -1.40
H 0.69 0.89 -2.36
H 0.39 0.34 2.35
H 2.05 0.90 2.00
H -0.39 2.85 2.69

21
product, -58 kJ/mol relative to the reactant
C -1.30 -2.07 -1.39
C -1.14 -0.60 -1.74
N -0.97 0.26 -0.59
C 0.19 0.34 0.11
C 1.49 0.05 -0.55
O -1.14 1.04 1.82
N 0.06 0.75 1.35
C 1.13 1.08 2.26
S 1.41 2.86 2.34
H -1.43 -2.67 -2.29
H -0.42 -2.44 -0.86
H -2.16 -2.22 -0.74
H -0.30 -0.45 -2.41
H -2.02 -0.24 -2.27
H -1.75 0.44 0.03
H 1.55 -1.00 -0.86
H 2.34 0.26 0.09
H 1.59 0.67 -1.44
H 0.82 0.71 3.23
H 2.07 0.61 1.98
H 0.13 3.13 2.61

Bond lengths, start to saddle to product (Å; atoms in order): C4-O6 1.42, 2.09, 2.27